Isomers by computed energy, kcal/mol (gas phase, electronic energies; best shapes found; from a machine-learned potential, ±0.7 kcal/mol)

NC(=O)c1cc2n(n1)CCC2 < C=CCc1cc(C(N)=O)n[nH]1 < NC(=O)C1=NN=C2CCCC21 < C=CCc1cc(C(=N)O)n[nH]1 < C[C@H]1C[C@]12C=C(C(N)=O)N=N2
0, 12, 23, 25, 40

---

CN(C)C1(Cl)NOCCC1=O < CN(C)C1(Cl)NOCC=C1O ≈ C=CC(=O)C(Cl)(NO)N(C)C
0, 10, 10

---

CC[SiH2]OC/N=C(/N)CC < C=[N+]([O-])C(N)(CC)[SiH2]CC < CC[SiH2]C(N)(CC)N1CO1
0, 69, 81

---

CC1(Cl)NCCO1 < C/C(Cl)=N/CCO < C=C(Cl)NCCO
0, 7, 18

---

N=C1NCCC1(N)CO < NC1=NCCC1(N)CO < C[C@H]1NC(=N)[C@]1(N)CO < C=CN/C(N)=C(/N)CO < C[C@H]1N[C@@]1(N)C(=N)CO < C=C[N-]/C([NH3+])=C(/N)CO
0, 1, 20, 28, 32, 63

---

C=C(C(C)=N)C(=O)C=O < C=C1C(=O)CON=C1C < C=C1NOCC(=O)C1=C < O=C1CONC2=C1CC2 < C=C1C(=O)CON2CC12 < C=C1N2OCC(=O)C12C
0, 20, 33, 40, 46, 54